Computed reactions, easiest found (gas phase, no zero-point energy; products apart; closed-shell steps only; from a machine-learned potential, ±3 kJ/mol)

Start: C/C(=C/Cl)C(N)(N)C(C)Cl

| product | reaction energy (kJ/mol) | barrier (kJ/mol) | kind |
|---|---|---|---|
| C=CCl.CC(CCl)=C(N)N | +70 | 234 |  |
| C/C=C/Cl.CC(Cl)C(=N)N | +28 | 286 |  |
| C/C(=C/Cl)C(=N)N.CCCl | +28 | 287 |  |
| C[C@H](Cl)[C@]1(N)N[C@]1(C)CCl | +18 | 325 |  |